Calculated start, saddle point and product (gas phase, electronic energies; machine-learned potential, ±0.8 kcal/mol)

CC(=O)NCC(=O)SCCN → C/C(O)=N\CC(=O)SCCN ([1,3] hydrogen shift)

Start (Å)
C -0.1 -1.7 0.7
C -0.6 -0.3 0.5
O -1.6 0.1 1.1
S 0.4 0.7 -0.5
C -0.6 2.2 -0.5
N 1.1 -2.0 -0.0
C 2.4 -1.9 0.4
C 2.5 -1.4 1.9
O 3.3 -2.0 -0.3
C -1.5 2.3 -1.7
N -2.4 1.2 -1.7
H -0.9 -2.4 0.3
H -0.0 -1.9 1.7
H -1.1 2.2 0.5
H 0.1 3.1 -0.5
H 1.0 -2.3 -1.0
H 2.0 -0.5 2.1
H 2.1 -2.2 2.5
H 3.6 -1.3 2.1
H -2.0 3.3 -1.6
H -1.0 2.3 -2.6
H -3.1 1.3 -2.5
H -3.0 1.1 -0.8

Saddle point (Å), 45.0 kcal/mol above the start
C 0.2 -1.1 0.8
C -0.5 0.2 0.5
O -1.5 0.5 1.1
S 0.2 1.2 -0.8
C -1.0 2.4 -1.0
N 1.5 -1.2 0.3
C 2.6 -1.7 0.9
C 2.7 -2.4 2.2
O 3.6 -1.5 0.1
C -2.1 2.0 -2.1
N -2.7 0.8 -1.7
H -0.4 -1.9 0.4
H 0.2 -1.2 1.9
H -1.5 2.6 -0.1
H -0.5 3.3 -1.3
H 2.5 -1.0 -0.5
H 3.2 -1.7 2.9
H 1.8 -2.7 2.6
H 3.4 -3.2 2.1
H -2.8 2.9 -2.2
H -1.6 1.9 -3.0
H -3.5 0.6 -2.3
H -3.2 0.9 -0.8

Product (Å), +11.5 kcal/mol from the start
C 0.3 -1.1 0.9
C -0.5 0.2 0.5
O -1.6 0.5 1.1
S 0.2 1.1 -0.8
C -1.1 2.4 -1.0
N 1.5 -1.1 0.2
C 2.6 -1.6 0.8
C 2.7 -2.3 2.1
O 3.7 -1.6 0.1
C -2.2 2.0 -2.0
N -2.9 0.8 -1.6
H -0.3 -1.9 0.5
H 0.3 -1.1 1.9
H -1.6 2.5 0.0
H -0.7 3.3 -1.2
H 3.6 -1.1 -0.7
H 3.2 -1.6 2.8
H 1.7 -2.5 2.5
H 3.3 -3.1 2.0
H -2.9 2.9 -2.0
H -1.8 1.9 -3.0
H -3.6 0.6 -2.3
H -3.2 0.8 -0.7

Changing bonds at start, saddle and product (Å; atoms numbered as listed): N6-H16 1.01, 1.32, 2.23; O9-H16 2.40, 1.33, 0.97


C=CCCC(=O)SCC1CO1 → C=CCCC(=O)SCCC=O

Start (Å)
C -1.4 -0.4 0.6
C -0.0 -0.4 0.0
O 1.0 -0.6 0.7
S 0.0 -0.2 -1.7
C 1.8 -0.4 -2.0
C -1.5 -0.3 2.1
C -2.9 -0.3 2.7
C -4.0 -0.3 2.0
C 2.5 0.9 -1.6
C 3.7 1.3 -2.4
O 2.5 1.9 -2.6
H -2.0 0.5 0.1
H -1.9 -1.3 0.2
H 2.0 -0.6 -3.0
H 2.2 -1.2 -1.3
H -0.9 -1.1 2.5
H -0.9 0.6 2.4
H -2.9 -0.2 3.7
H -4.9 -0.3 2.5
H -4.0 -0.4 0.9
H 2.4 1.3 -0.6
H 4.1 0.7 -3.2
H 4.5 1.9 -1.9

Saddle point (Å), 60.0 kcal/mol above the start
C -1.4 -0.3 0.6
C -0.0 -0.5 0.1
O 0.9 -0.9 0.7
S 0.1 -0.2 -1.7
C 1.8 -0.7 -2.0
C -1.4 -0.2 2.1
C -2.7 -0.0 2.8
C -3.9 -0.0 2.1
C 2.8 0.4 -1.6
C 3.3 1.3 -2.6
O 2.3 1.4 -3.6
H -1.8 0.6 0.1
H -2.0 -1.2 0.3
H 1.9 -0.9 -3.0
H 2.0 -1.6 -1.3
H -0.8 -1.0 2.6
H -0.7 0.7 2.4
H -2.7 0.1 3.8
H -4.8 0.1 2.7
H -4.0 -0.1 1.1
H 2.9 0.6 -0.6
H 4.3 1.1 -3.0
H 3.3 2.3 -2.1

Product (Å), -22.9 kcal/mol from the start
C -1.3 -0.4 0.6
C 0.1 -0.6 -0.0
O 1.0 -0.9 0.6
S 0.1 -0.1 -1.8
C 1.8 -0.5 -2.1
C -1.2 -0.3 2.1
C -2.6 -0.1 2.7
C -3.8 -0.1 2.1
C 2.8 0.6 -1.7
C 2.7 1.8 -2.6
O 2.0 1.8 -3.6
H -1.8 0.4 0.1
H -1.9 -1.3 0.3
H 1.9 -0.7 -3.2
H 2.1 -1.5 -1.6
H -0.7 -1.1 2.5
H -0.6 0.6 2.3
H -2.6 -0.0 3.8
H -4.7 -0.0 2.7
H -3.9 -0.2 1.1
H 2.6 0.9 -0.6
H 3.8 0.2 -1.7
H 3.3 2.7 -2.2

Bond lengths, start to saddle to product (Å; atoms in order): C9-O11 1.43, 2.30, 2.40; C10-H22 1.08, 1.10, 2.10; C9-H22 2.20, 2.16, 1.10